Easiest reactions found, calculated (electronic energies, gas phase; products apart; closed-shell steps only; from a machine-learned potential)

From C#CC(=S)C(C)(CC)NN
→ CCC1(C)N[NH2+]C=C=C1[S-]: Ea = 31.8 ± 0.7 kcal/mol   energy change 28.2 ± 0.7 kcal/mol  (ring closure (ring of 6))
→ C/C=C(\C)NN.C=C=C=S: Ea = 52.6 ± 2.1 kcal/mol   energy change 23.0 ± 0.7 kcal/mol

---

From CC1=C(C)OC(=N)C1
→ CC(=O)C(C)C=C=N: Ea = 66.3 ± 0.6 kcal/mol   energy change 19.6 ± 0.6 kcal/mol
→ CC(=O)/C(C)=C\C=N: Ea = 68.7 ± 0.6 kcal/mol   energy change 11.0 ± 0.6 kcal/mol
→ C=C1O[C@@]2(N)C[C@@]12C: Ea = 82.2 ± 0.6 kcal/mol   energy change 43.0 ± 0.6 kcal/mol
→ C=C=C(C)CC(=N)O: Ea = 85.5 ± 0.6 kcal/mol   energy change 22.9 ± 0.6 kcal/mol
→ CC(C)=C(C)OC#N: Ea = 101.8 ± 0.6 kcal/mol   energy change 22.2 ± 0.6 kcal/mol